Calculated relative energies of isomers, kJ/mol (gas phase, no zero-point energy; best shapes found; ±3 kJ/mol)

isomer,energy
N#CC(O)Cc1ccncc1,0
N#C[C@@H]1C[C@H]2C=CN=C[C@@H]2O1,134
N#C[C@@H]1C[C@]2(C=CN=CC2)O1,169
C=C1C=CN=CC1N=C=CO,284
O[C@@H]1CC2=C[C@@H]3N=C[C@H]2C1=N3,322

isomer,energy
C[C@@H]1SCN(O)[C@H]1C,0
CS[C@@H](C)[C@H](C)N=O,84
CCC(C)SCN=O,92
C=CC(C)N(O)CS,92

isomer,energy
N#C/C=C/C(=O)CC(F)F,0
N#CC=C=C(O)CC(F)F,102
N=C=C=CC(=O)CC(F)F,154
N=C=C[C@@H]1C(=O)[C@H]1C(F)F,210

isomer,energy
NCC1(O)C=N[SiH2]C1,0
N#CC(O)(CN)C[SiH3],57
N=C1NCC1(O)C[SiH3],118